[1,5] shift of a group, calculated (gas phase, electronic energies; closed-shell steps only; machine-learned potential)

reaction energy in eV
O=C=C=C1CC2CC2=N1>>O=C=C1C/C1=N\C1=CC1  0.96 ± 0.03
CC1=C(O)C(C)N=C1>>CC1=CN=CC1(C)O  0.36 ± 0.02
Cn1oc(N)nc1=S>>CN1S/C1=N/C(N)=O  0.01 ± 0.02
C=C(F)C1=C(CC)CCCC1>>C=C1CCCC/C1=C(\F)CC  -0.05 ± 0.03
C=C1N=N[C@@]2(Br)[SiH2][C@@H]12>>BrC1=NN=C2CC2[SiH2]1  0.26 ± 0.03
CSS/C=C(F)\C=C/F>>CSC(F)/C=C(\F)C=S  0.21 ± 0.03
CC1=C(O)C(C)N=C1>>Cc1cn(C)cc1O  -0.05 ± 0.02
C=C(C)OC#CC(=O)NC>>C=C(C)OC(=C=C=O)NC  -0.46 ± 0.03
O=C=C(C#CSS)C=O>>O=CC(=C=C=S)C(=O)S  -0.05 ± 0.03
C=C1N=CP1/C(C)=C\Cl>>C/C(=C/Cl)CC1=NC=P1  0.84 ± 0.03
O=C=C=C1CCC=N1>>C=C/N=C1\CC1=C=O  1.51 ± 0.03
C=CC(=C=C(C)O)CC>>CC#C/C(=C\CO)CC  0.12 ± 0.02